Substituent effects on [R]c1ccccn1 with phosphaethene (addition), computed (gas phase, no zero-point energy; relative to separate molecules; lowest routes found; from a machine-learned potential, ±0.8 kcal/mol)

R = trifluoromethoxy: C=P.FC(F)(F)Oc1ccccn1 → C=PC1C=CCN=C1OC(F)(F)F

barrier, reaction energy (kcal/mol)
- dimethylamino  40.1  3.1
- ethynyl  41.6  5.2
- trifluoromethoxy  41.6  1.9
- hydroxymethyl  40.6  3.5
- 4-pyridyl  39.6  4.5
- acetoxy  40.0  2.5